Lowest calculated barriers found (gas phase, electronic energies; reactants and products apart; machine-learned potential)

{
  "reactant": "C=[N+](C)[O-].N=CCCl",
  "reactions_ev": [
    {
      "product": "CN([O-])C/[NH+]=C\\CCl",
      "barrier": 1.28,
      "reaction_energy": 0.72,
      "error": 0.09,
      "type": "addition"
    },
    {
      "product": "CN(O)C/N=C/CCl",
      "barrier": 1.46,
      "reaction_energy": -0.74,
      "error": 0.03,
      "type": "addition"
    },
    {
      "product": "CN(O)CC(=N)CCl",
      "barrier": 1.62,
      "reaction_energy": -1.04,
      "error": 0.02,
      "type": "addition"
    }
  ]
}

* * *

{
  "reactant": "C#CCC(C)=N.C=[N+](C)[O-]",
  "reactions_ev": [
    {
      "product": "CC(=N)CC1=CCN(C)O1",
      "barrier": 0.53,
      "reaction_energy": -2.07,
      "error": 0.03,
      "type": "[3+2] cycloaddition"
    },
    {
      "product": "C#CC/C(C)=[NH+]/CN(C)[O-]",
      "barrier": 1.12,
      "reaction_energy": 0.96,
      "error": 0.09,
      "type": "addition"
    },
    {
      "product": "C#CCC(C)(N)C[N+](=C)[O-]",
      "barrier": 1.13,
      "reaction_energy": -0.89,
      "error": 0.03,
      "type": "addition"
    },
    {
      "product": "C#CC(CN(C)O)C(C)=N",
      "barrier": 1.46,
      "reaction_energy": -0.86,
      "error": 0.03,
      "type": "addition"
    },
    {
      "product": "C#CCC1(C)NO1.C=NC",
      "barrier": 2.16,
      "reaction_energy": 0.47,
      "error": 0.03
    },
    {
      "product": "C#CCC(=N)ON(C)CC",
      "barrier": 3.32,
      "reaction_energy": -0.95,
      "error": 0.04
    }
  ]
}

* * *

{
  "reactant": "C=[N+](C)[O-].COCCC=N",
  "reactions_ev": [
    {
      "product": "COCCC1NCN(C)O1",
      "barrier": 0.58,
      "reaction_energy": -1.04,
      "error": 0.03,
      "type": "[3+2] cycloaddition"
    },
    {
      "product": "COCCC(=N)CN(C)O",
      "barrier": 1.66,
      "reaction_energy": -1.0,
      "error": 0.03,
      "type": "addition"
    },
    {
      "product": "COCC/C=N\\CN(C)O",
      "barrier": 1.68,
      "reaction_energy": -0.62,
      "error": 0.03,
      "type": "addition"
    }
  ]
}

* * *

{
  "reactant": "C=[N+](C)[O-].COCC=N",
  "reactions_ev": [
    {
      "product": "COCC1NCN(C)O1",
      "barrier": 0.53,
      "reaction_energy": -1.07,
      "error": 0.03,
      "type": "[3+2] cycloaddition"
    },
    {
      "product": "C=[N+]([O-])CC(N)COC",
      "barrier": 1.17,
      "reaction_energy": -0.97,
      "error": 0.03,
      "type": "addition"
    },
    {
      "product": "COCC(=N)CN(C)O",
      "barrier": 1.56,
      "reaction_energy": -1.13,
      "error": 0.03,
      "type": "addition"
    },
    {
      "product": "COC(C=N)CN(C)O",
      "barrier": 1.79,
      "reaction_energy": -0.94,
      "error": 0.03,
      "type": "addition"
    },
    {
      "product": "CN(O)CCOCC=N",
      "barrier": 1.99,
      "reaction_energy": -0.9,
      "error": 0.03,
      "type": "addition"
    }
  ]
}